Computed activation energies (electronic energies, gas phase; machine-learned potential, ±0.6 kcal/mol)

**C=CC(SC#N)C(C)C**

| product | barrier (kcal/mol) | kind |
|---|---|---|
| CC(C)/C=C/CN=C=S | 24 | [3,3] sigmatropic shift |
| C=CC=C(C)C.N=C=S | 41 |  |
| C=C=CC(C)C.N=C=S | 55 |  |
| C/C=C/SC#N.C=CC | 61 | loss of propene |
| C[C@@H]1CCC[C@@H]1SC#N | 104 |  |